Loss of hydrogen sulfide: 10 computed examples (electronic energies, gas phase; products apart; closed-shell steps only; machine-learned potential)

(barrier, reaction energy; kJ/mol)
C=C=C(C)C(S)PC | C=C=C(C)/C=P\C.S | 234 ± 2 | +75 ± 2
C#CC(C)(S)ON(C)SC | C#CC(=C)ON(C)SC.S | 247 ± 9 | +74 ± 3
CC1(S)CCS1 | CC1=CCS1.S | 250 ± 2 | +87 ± 2
CCC(OC)P(C)S | CC/C(OC)=P/C.S | 301 ± 2 | +138 ± 2
C=C/C(C)=C/CS | C=CC(=C)C=C.S | 219 ± 9 | +93 ± 2
CC1=NN(S)SNC1 | CC1=CNSN=N1.S | 212 ± 9 | +32 ± 2
C[C@H](ON)[C@@](O)(S)C=N | CC(ON)C(O)=C=N.S | 318 ± 9 | +139 ± 3
NNC1(S)CSCC1=O | NNC1=CSCC1=O.S | 288 ± 3 | +44 ± 3
C[C@H](P)[C@H](C)SS | CC(=S)C(C)P.S | 296 ± 9 | +82 ± 2
C[C@H](N)C(=C=O)C[C@H](N)S | CC(N)C(=C=O)CC=N.S | 192 ± 3 | +71 ± 3